Lowest calculated barriers found (electronic energies, gas phase; products apart; closed-shell steps only; ±0.6 kcal/mol)

{"reactant": "C=C/C=C(/Br)N/C=C/C", "reactions_kcal_mol": [{"product": "CC1C=NC(Br)=CCC1", "reaction_energy": -17, "barrier": 56}, {"product": "C=C[C@H]1C(Br)=NC[C@H]1C", "reaction_energy": -18, "barrier": 72}]}

{"reactant": "C=C(C)C1(N=O)O[SiH2]1", "reactions_kcal_mol": [{"product": "C=C(C)C#[N+][O-].O=[SiH2]", "reaction_energy": 8, "barrier": 17, "type": "retro-[2+1] cycloaddition"}, {"product": "C=C(C)C(=[N+]=O)[SiH2][O-]", "reaction_energy": -1, "barrier": 17, "type": "ring opening"}]}